Hydrogen shift, calculated (electronic energies, gas phase; closed-shell steps only)

barrier, reaction energy in kcal/mol
N[C@H]1C(=O)SC=CC(=O)[C@@H]1S | NC1=C([O-])[S+]=CCC(=O)C1S | 44.5 ± 0.8 | 25.6 ± 2.2
S=C=NCc1ccncc1 | S=C=N/C=C1/C=CN=CC1 | 101.3 ± 0.7 | 22.7 ± 0.7
[O-]C1=NC[NH+]=C1SCF | O=C1NCN=C1SCF | 72.9 ± 0.7 | -28.4 ± 0.6
CC1=C2[C@@H](C)N[C@H]2C1 | CC1=C2[C@@H](C)[NH2+][C@H]2[CH-]1 | 56.7 ± 0.6 | 37.2 ± 0.6
C[C@H]1C[C@@H](P)NN1C | CC1C[C-](P)N[NH+]1C | 70.1 ± 0.6 | 60.1 ± 0.6
CCOC1(C)CCN1 | CCOC1(C)[CH-]C[NH2+]1 | 82.6 ± 0.6 | 64.9 ± 0.6